Lowest calculated barriers found (gas phase, no zero-point energy; relative to separate molecules; products apart, ions in contact; closed-shell steps only; machine-learned potential)

reactant: N=C(O)/C(N)=C1\CS1
product: C=C([S-])C(=[NH2+])C(=N)O
barrier: 24.0 ± 2.1 kcal/mol
reaction energy: 6.0 ± 0.6 kcal/mol

reactant: N=C(O)/C(N)=C1\CS1
product: NC(=O)/C(N)=C1\CS1
barrier: 34.4 ± 0.6 kcal/mol
reaction energy: -12.5 ± 0.6 kcal/mol

reactant: N=C(O)/C(N)=C1\CS1
product: N=C1[OH+]CC([S-])=C1N
barrier: 34.8 ± 0.6 kcal/mol
reaction energy: 29.3 ± 0.6 kcal/mol

reactant: N=C(O)/C(N)=C1\CS1
product: N#C/C(N)=C1\CS1.O
barrier: 67.1 ± 0.6 kcal/mol
reaction energy: 12.6 ± 0.6 kcal/mol

reactant: N=C(O)/C(N)=C1\CS1
product: N/C(O)=C(\N)C1=CS1
barrier: 86.5 ± 0.6 kcal/mol
reaction energy: 27.9 ± 0.6 kcal/mol

reactant: C=CNO[C@@H](C)[C@@H](C)F
product: CC(=O)C(C)F.CC=N
barrier: 31.7 ± 0.7 kcal/mol
reaction energy: -34.4 ± 0.6 kcal/mol

reactant: C=C=C(C)CC.CC(C)=C(S)Cl
product: C=CC(C)(CC)C(C)(C)C(=S)Cl
barrier: 20.1 ± 0.8 kcal/mol
reaction energy: -29.4 ± 0.8 kcal/mol

reactant: C=C=C(C)CC.CC(C)=C(S)Cl
product: CC/C(C)=C/CC(C)(C)C(=S)Cl
barrier: 20.1 ± 0.8 kcal/mol
reaction energy: -39.2 ± 0.8 kcal/mol

reactant: C=C=C(C)CC.CC(C)=C(S)Cl
product: C=C(C(C)CC)C(C)(C)C(=S)Cl
barrier: 24.9 ± 0.8 kcal/mol
reaction energy: -35.3 ± 0.8 kcal/mol

reactant: C=C=C(C)CC.CC(C)=C(S)Cl
product: C=C(C)[C@@](S)(Cl)C(=C)[C@H](C)CC
barrier: 37.4 ± 0.8 kcal/mol
reaction energy: -28.1 ± 0.8 kcal/mol

reactant: C=C1NC[C@@H](C)[C@H]1S
product: C[C@@H]1CN[C@]2(C)S[C@H]12
barrier: 29.0 ± 0.6 kcal/mol
reaction energy: -4.1 ± 0.6 kcal/mol

reactant: C=C1NC[C@@H](C)[C@H]1S
product: CC1=NC[C@@H](C)[C@H]1S
barrier: 63.6 ± 0.6 kcal/mol
reaction energy: -7.5 ± 0.6 kcal/mol

reactant: C=C1NC[C@@H](C)[C@H]1S
product: C=CCN/C(C)=C/S
barrier: 67.9 ± 0.6 kcal/mol
reaction energy: 17.4 ± 0.6 kcal/mol

reactant: C=C1NC[C@@H](C)[C@H]1S
product: C=C1C=C(C)CN1.S
barrier: 79.4 ± 0.6 kcal/mol
reaction energy: 13.9 ± 0.6 kcal/mol

reactant: C=C1NC[C@@H](C)[C@H]1S
product: C/C=C/N/C(C)=C/S
barrier: 87.9 ± 2.1 kcal/mol
reaction energy: 12.6 ± 0.6 kcal/mol

reactant: C#CC1(C)NS1.CCC(=S)CO
product: C#CC1(C)N=[S+]1.CCC([S-])CO
barrier: 72.1 ± 2.2 kcal/mol
reaction energy: 37.1 ± 2.2 kcal/mol

reactant: C=C(NON)C1(C)CO1
product: CC1(C(=N)C[NH2+][O-])CO1
barrier: 15.3 ± 0.7 kcal/mol
reaction energy: -19.2 ± 0.6 kcal/mol

reactant: C=C(NON)C1(C)CO1
product: CC(=N)C1(C)CO1.N=O
barrier: 17.6 ± 0.6 kcal/mol
reaction energy: -9.2 ± 2.1 kcal/mol

reactant: C=C(NON)C1(C)CO1
product: C=C([NH-])C1(C)CO1.[NH2+]=O
barrier: 20.0 ± 2.1 kcal/mol
reaction energy: 12.9 ± 2.1 kcal/mol

reactant: C=C(NON)C1(C)CO1
product: CC1(C(=N)CON)CO1
barrier: 20.9 ± 2.1 kcal/mol
reaction energy: -33.4 ± 0.6 kcal/mol

reactant: C=C(NON)C1(C)CO1
product: C=C(CO)C(=C)NON
barrier: 57.0 ± 0.6 kcal/mol
reaction energy: -7.2 ± 0.6 kcal/mol